Calculated reactions, lowest barriers found (gas phase, no zero-point energy; ±0.6 kcal/mol)

N[C@]12CCC[C@H](N1)S2

| product | reaction energy (kcal/mol) | barrier (kcal/mol) |
|---|---|---|
| NC1=[NH+]C([S-])CCC1 | 3.5 | 13.8 |
| N=C(N)CCCC=S | 1.3 | 24.1 |
| NC1([S-])CCCC=[NH+]1 | 11.2 | 30.0 |